Isomers by computed energy, kcal/mol (electronic energies, gas phase; best shapes found; machine-learned potential, ±0.6 kcal/mol)

O=C=C=NC=C=O  0.0
O=C=C=[N+]=C=C[O-]  6.7
O=C=C1N=C1C=O  18.4
O=C=C=NC#CO  39.3

C[C@@H]1CCOC[C@]1(N)O  0.0
C[C@@H]1OC[C@](N)(O)[C@@H]1C  3.6
C=C[C@@H](C)[C@@](N)(O)CO  12.8

CC[C@@H](C)[C@@](C)(F)C(=O)O  0.0
C[C@H]([C@H](C)OC=O)[C@@H](C)F  9.2
C[C@@H]1O[C@@H](O)[C@H](C)[C@]1(C)F  10.2
C[C@@H]1O[C@@H](O)[C@](C)(F)[C@@H]1C  11.2
C[C@H](O)[C@@H](C)[C@@](C)(F)C=O  22.1
C/C=C(/C)C(C)(F)C(O)O  24.4

OCC1=CNCCC1  0.0
C1CNCC2(C1)CO2  14.4
C=CC/C(=C\N)CO  15.5
C=N/C=C(\CC)CO  18.2